[R]c1ccc[nH]1 with phosphaethene (addition): computed barriers for 5 substituents R (gas phase, no zero-point energy; relative to separate molecules; lowest routes found; machine-learned potential, ±0.6 kcal/mol)

R = cyano: C=P.N#Cc1ccc[nH]1 → C=PC1(C#N)C=CCN1

barrier, kcal/mol
C=P.CCc1ccc[nH]1 → C=PC1(CC)C=CCN1: 37
C=P.Sc1ccc[nH]1 → C=PC1(S)C=CCN1: 38
C=P.[SiH3]c1ccc[nH]1 → C=PC1([SiH3])C=CCN1: 40
C=P.CC#Cc1ccc[nH]1 → C=PC1(C#CC)C=CCN1: 41
C=P.N#Cc1ccc[nH]1 → C=PC1(C#N)C=CCN1: 43